Computed reactions, easiest found (gas phase, no zero-point energy; products apart, ions in contact; closed-shell steps only)

# CC1=COC(=O)C1C
* C/C(C=O)=C(\C)C=O, ΔE = 20.3 ± 0.3 kcal/mol, barrier 57.2 ± 0.3 kcal/mol
* CC(=C=O)C(C)C=O, ΔE = 24.9 ± 0.3 kcal/mol, barrier 59.2 ± 0.4 kcal/mol
* CC(=O)/C=C(/C)C=O, ΔE = 16.4 ± 0.3 kcal/mol, barrier 64.2 ± 0.3 kcal/mol
* CC(=C=O)/C(C)=C\O, ΔE = 29.5 ± 0.3 kcal/mol, barrier 76.3 ± 0.5 kcal/mol
* Cc1coc(O)c1C, ΔE = 10.3 ± 0.3 kcal/mol, barrier 77.2 ± 0.3 kcal/mol
* CC(C)(C=O)C=C=O, ΔE = 23.1 ± 0.3 kcal/mol, barrier 78.0 ± 0.4 kcal/mol

---

# CC[C@]1([SiH2]P)N[C@@]1(N)Cl
* CCC1([SiH2]P)NC1=N.Cl, ΔE = 20.8 ± 0.6 kcal/mol, barrier 23.1 ± 0.6 kcal/mol
* CCC1([SiH2]P)NC1=[NH2+].[Cl-], ΔE = 12.6 ± 0.6 kcal/mol, barrier 23.2 ± 0.6 kcal/mol
* CCC(N)([SiH2]P)C(=N)Cl, ΔE = -15.7 ± 0.6 kcal/mol, barrier 43.4 ± 0.6 kcal/mol
* CCC(=N)C(N)(Cl)[SiH2]P, ΔE = -16.8 ± 0.6 kcal/mol, barrier 49.2 ± 0.7 kcal/mol
* CCC1([SiH2]P)[NH2+]C1=N.[Cl-], ΔE = 17.0 ± 0.6 kcal/mol, barrier 56.0 ± 0.6 kcal/mol
* CCC(/N=C(/N)Cl)[SiH2]P, ΔE = -20.7 ± 0.6 kcal/mol, barrier 57.4 ± 0.6 kcal/mol

---

# CC#CN1COC1C
* C=COCN=C=CC, ΔE = -14.3 ± 0.6 kcal/mol, barrier 39.5 ± 0.6 kcal/mol
* C=NC#CC.CC=O, ΔE = 1.1 ± 0.6 kcal/mol, barrier 44.8 ± 0.6 kcal/mol
* C=O.CC#C/N=C/C, ΔE = 3.1 ± 0.6 kcal/mol, barrier 45.2 ± 0.6 kcal/mol